Lowest calculated barriers found (gas phase, no zero-point energy; relative to separate molecules; ±3 kJ/mol)

reaction, barrier, reaction energy (kJ/mol)
BO.CC#Cc1ccccn1>>CC#CC1=NCC=CC1BO  162  -6
BO.CC#Cc1ccccn1>>CC#C[C@@H]1C=C[C@@H](BO)C=N1  166  18
BO.CC#Cc1ccccn1>>CC=C=C1N=CC=CC1BO  187  -2
BO.CC#Cc1ccccn1>>CC(BO)=C=C1CC=CC=N1  195  -21
BO.CC#Cc1ccccn1>>BO/C(C)=C/c1ccccn1  229  -117
BO.CC#Cc1ccccn1>>BOC(C)=C=C1CC=CC=N1  303  83